Loss of hydrogen cyanide, calculated barrier and reaction energy (gas phase, electronic energies; products apart; closed-shell steps only; from a machine-learned potential, ±0.03 eV)

barrier, reaction energy in eV
C=C=CN(P)N=C → C#N.C=C/C=N/P: 1.56, -1.38
C=C=CN(P)N=C → C#N.C=C/C=N\P: 1.70, -1.25
C=NCC#COC(F)CC → C#N.C=C=COC(F)CC: 1.74, -0.27
C=NCC1=CBNC1=O → C#N.C=C1CBNC1=O: 1.83, -0.03
C=NC1C=C=CO/C1=N\C → C#N.CNC1=CC=C=CO1: 1.99, -0.13
C=NCC1=NSCN1 → C#N.C=C1NCSN1: 2.36, +0.88
C=NC/C(=C(\O)Br)C(N)CC → C#N.C=C([C@H](O)Br)[C@H](N)CC: 2.36, +0.26
C=C/C(=C\C)N=C → C#N.CC=C=CC: 2.51, +0.72
C=NNC1CC2=C(CCO2)O1 → C#N.NC1CC2=C(CCO2)O1: 2.72, -0.65